Computed reactions and their energies (gas phase, electronic energies; relative to separate molecules; machine-learned potential, ±0.03 eV)

reaction, reaction energy (eV)
ClC12C=C1C2.FC1=CC1(F)Cl>>F/C(Cl)=C/C(F)=C1/C=C(Cl)C1,-4.48
ClC12C=C1C2.FC1=CC1(F)Cl>>F[C@@H]1[C@@H]([C@H]2C3=C[C@]32Cl)[C@]1(F)Cl,-1.83